Isomers, calculated energies in kcal/mol (gas phase, no zero-point energy; best shapes found; ±0.6 kcal/mol)

CC#CC1=NNCC1  0.0
C=C=C=C1CCNN1  22.6
C=CC(C#CC)N=N  27.2
C=[NH+][N-]C(=C)C#CC  35.3
C=C=C=C=NNCC  40.0
CC#CC1=CC[NH2+][N-]1  40.0

COC1=N[C@@H](C)[C@H](O)C1  0.0
CO/C(C)=N/C(C)C=O  9.5
C=CC(C)/N=C(\O)OC  12.5
CC/N=C(\CC=O)OC  12.8
C/C=N\C(CC=O)OC  23.8
COC1=[NH+][C@@H](C)[C@H]([O-])C1  47.6

C=COCN1C(=C)C=NC1C  0.0
C=NC(C)/N=C\C(=C)CC=O  11.4
C=C=CN(CC=O)C(C)N=C  33.2
C=C=CN(OC=C)C(C)N=C  76.2

C[Si](C)(C)C1=NNCC1  0.0
C[Si](C)(C)C1CCN=N1  3.6
C[Si](C)(C)[C-]1CCN=[NH+]1  20.7
C[Si](C)(C)N1[C]CCN1  24.4
[C-]#[N+]NCC[Si](C)(C)C  32.4
C=[NH+][N-]C(=C)[Si](C)(C)C  39.0